Computed reactant, transition state and product (gas phase, no zero-point energy; ±0.7 kcal/mol)

C=C(CC[O-])S(C)(=O)=O → C=C(CCO)S(=C)(=O)[O-] ([1,6] hydrogen shift)

Reactant (Å):
C 1.52 1.15 -0.79
C 0.39 0.77 -0.18
C 0.25 0.47 1.28
C 0.76 -0.96 1.66
O 0.04 -1.96 1.13
S -1.05 0.61 -1.21
C -1.40 -1.11 -1.15
O -0.71 1.01 -2.55
O -2.12 1.32 -0.54
H 2.42 1.30 -0.20
H 1.55 1.31 -1.85
H -0.80 0.55 1.58
H 0.82 1.21 1.84
H 1.84 -0.96 1.36
H 0.77 -0.95 2.78
H -0.90 -1.57 -2.00
H -0.96 -1.51 -0.19
H -2.48 -1.21 -1.22

Transition state (Å), 2 kcal/mol above it:
C 1.52 1.25 -0.76
C 0.39 0.81 -0.20
C 0.23 0.46 1.25
C 0.67 -0.98 1.59
O -0.11 -1.96 1.04
S -1.04 0.58 -1.24
C -1.33 -1.11 -1.10
O -0.66 0.99 -2.58
O -2.11 1.32 -0.60
H 2.40 1.41 -0.16
H 1.56 1.44 -1.83
H -0.81 0.59 1.55
H 0.84 1.15 1.84
H 1.74 -1.06 1.28
H 0.68 -1.04 2.69
H -0.90 -1.59 -1.98
H -0.73 -1.54 -0.01
H -2.41 -1.25 -1.04

Product (Å), at -3 kcal/mol:
C 1.53 1.23 -0.74
C 0.37 0.80 -0.23
C 0.18 0.45 1.22
C 0.70 -0.94 1.60
O -0.11 -2.00 1.16
S -1.05 0.59 -1.30
C -1.38 -1.05 -1.24
O -0.60 1.07 -2.60
O -2.09 1.36 -0.63
H 2.40 1.35 -0.10
H 1.61 1.45 -1.79
H -0.87 0.53 1.49
H 0.74 1.18 1.82
H 1.73 -1.04 1.21
H 0.76 -1.01 2.69
H -1.04 -1.55 -2.14
H -0.52 -1.72 0.28
H -2.42 -1.21 -0.98

Bond lengths, start to saddle to product (Å; atoms in order): C7–H17 1.13, 1.32, 1.88; O5–H17 1.72, 1.30, 1.00